[R]CC(C(=O)O)c1ccccc1 (loss of carbon dioxide): computed barriers against R (gas phase, no zero-point energy; products apart; closed-shell steps only; lowest routes found)

R = methyl: CCC(C(=O)O)c1ccccc1 → CCCc1ccccc1.O=C=O

| R | barrier (kcal/mol) | reaction energy (kcal/mol) |
|---|---|---|
| bromo | 75.8 ± 0.8 | -5.8 ± 0.8 |
| H | 75.9 ± 0.4 | -4.7 ± 0.4 |
| mercapto | 76.5 ± 0.8 | -4.8 ± 0.8 |
| cyano | 76.9 ± 0.9 | -6.0 ± 0.9 |
| methyl | 78.3 ± 0.5 | -4.5 ± 0.5 |